Calculated barriers for different R in [R]CN=C=S with vinyl alcohol (addition) (electronic energies, gas phase; relative to separate molecules; lowest routes found; ±0.03 eV)

R = ethyl: C=CO.CCCN=C=S → CC/C=N\C(=S)CCO

| R | barrier (eV) | reaction energy (eV) |
|---|---|---|
| 2-oxopropyl | 1.55 | -0.42 |
| chloro | 1.57 | -0.48 |
| fluoro | 1.58 | -0.51 |
| hydroxy | 1.65 | -0.97 |
| carboxy | 1.70 | -0.19 |
| cyclobutyl | 1.81 | -0.34 |
| ethyl | 1.81 | -0.31 |
| cyanomethyl | 1.86 | -0.34 |